Calculated reactions and barriers (gas phase, no zero-point energy; reactants and products apart; machine-learned potential, ±3 kJ/mol)

C[C@H]1OCC[N:3]1[C@@H:1](C)[OH:2] → CC1OCC[NH:3]1.C[CH:1]=[O:2] (loss of acetaldehyde): broken C1–N3, O2–H4; formed N3–H4; ΔE = 52 kJ/mol; barrier 168 kJ/mol

C[C@H]1OCCN1[C@@H:2]([CH3:1])[OH:3] → CC1OCCN1[CH:2]=[O:3].[CH4:1] (loss of methane): broken C1–C2, O3–H4; formed C1–H4; ΔE = -14 kJ/mol; barrier 322 kJ/mol

ClCC1[CH2:3]C=[N:4]1.FCC1N[C:2]1=[O:1] → FC[C@@H]1N[C@@:2]1([OH:1])[N:4]1C=[CH:3][C@H]1CCl (addition): broken C3–H5; formed O1–H5, C2–N4; ΔE = -52 kJ/mol; barrier 139 kJ/mol

C[C:1]#C[O:2][CH:3](CBr)[CH3:4] → BrC[CH:3]=[CH2:4].C[CH:1]=C=[O:2] (fragmentation): broken O2–C3, C4–H5; formed C1–H5; ΔE = -38 kJ/mol; barrier 149 kJ/mol

C[C:1]#C[O:2][CH:3](C)[CH2:4]Br → C/[CH:3]=[CH:4]\Br.C[CH:1]=C=[O:2] (fragmentation): broken O2–C3, C4–H5; formed C1–H5; ΔE = -42 kJ/mol; barrier 150 kJ/mol

CC#CO[CH:1](C)[CH2:2][Br:3] → CC#CO[C:1](C)=[CH2:2].[BrH:3] (loss of hydrogen bromide): broken C1–H4, C2–Br3; formed Br3–H4; ΔE = 85 kJ/mol; barrier 270 kJ/mol

CC#CO[CH:1]([CH3:2])[CH2:3][Br:4] → CC#CO[CH:1]([CH2:3][CH3:2])[Br:4] (rearrangement): broken C1–C2, C3–Br4; formed C1–Br4, C2–C3; ΔE = 5 kJ/mol; barrier 315 kJ/mol